Loss of isocyanic acid: 6 computed examples (electronic energies, gas phase; products apart; closed-shell steps only; ±0.6 kcal/mol)

barrier, reaction energy in kcal/mol
COC1(NC=O)C=CC1>>COC1=CCC1.N=C=O  63.3  4.4
O=C1NCC(Br)O1>>N=C=O.O=CCBr  64.1  23.1
NC(=O)/C=[NH+]\[B-](F)(F)F>>C=[NH+][B-](F)(F)F.N=C=O  76.4  16.1
C[SiH](O)C(N)=O>>C[SiH-][OH2+].N=C=O  79.4  83.9
O=C=NCC1SCCS1>>C=C1SCCS1.N=C=O  79.5  14.0
NC(=O)c1ccon1>>N=C=O.c1cnoc1  86.1  19.1